Dissociation: 6 computed examples (electronic energies, gas phase; products in contact; closed-shell steps only; from a machine-learned potential)

barrier, reaction energy in kcal/mol
- O=C1C=C(c2ccco2)C([O-])(F)O1 → O=C1C=C(c2ccco2)C(=O)O1.[F-]: 25 ± 1, +6 ± 1
- CC#CC(C=[N+]([O-])[O-])SC → CS/C=C/[N+](=O)[O-].[C-]#CC: 44 ± 1, +40 ± 1
- CCON=C=C=C=C=N → CC[O-].N#CC#CC#[NH+]: 19 ± 2, +17 ± 2
- C=CN(COCC)C(=O)Br → C=C[N+](=C)C(=O)Br.CC[O-]: 88 ± 2, +82 ± 1
- CC(N)(Br)CCO → CC(=[NH2+])CCO.[Br-]: 21 ± 1, +5 ± 1
- CCP(NOC)C(C)N → CCP(#[NH+])C(C)N.C[O-]: 44 ± 2, +42 ± 2